Calculated start, saddle point and product (gas phase, electronic energies; ±3 kJ/mol)

OCOCCC#CCSCO → C=C=CCCOCO.OC=S

Start (Å)
O 2.961 3.063 -0.171
C 2.183 3.176 0.993
O 0.843 2.836 0.807
C 0.597 1.449 0.651
C 0.659 1.002 -0.809
C 0.260 -0.399 -0.929
C -0.066 -1.561 -0.976
C -0.504 -2.947 -1.014
S -2.286 -3.120 -1.339
C -2.899 -2.270 0.124
O -2.587 -2.916 1.335
H 2.654 3.726 -0.794
H 2.175 4.200 1.364
H 2.653 2.510 1.719
H 1.309 0.872 1.247
H -0.401 1.268 1.044
H 1.668 1.141 -1.192
H -0.009 1.630 -1.397
H -0.007 -3.494 -1.814
H -0.279 -3.443 -0.072
H -2.445 -1.283 0.175
H -3.975 -2.167 -0.030
H -2.939 -3.808 1.290

Saddle point (Å), 168 kJ/mol above the start
O 2.514 2.811 0.356
C 1.703 2.758 1.501
O 0.390 2.367 1.240
C 0.238 1.001 0.888
C 0.322 0.775 -0.619
C -0.057 -0.618 -0.955
C 0.362 -1.736 -1.384
C -0.016 -3.032 -1.622
S -2.193 -3.057 -1.105
C -2.424 -1.634 -0.246
O -2.356 -1.603 1.133
H 2.188 3.521 -0.202
H 1.626 3.734 1.978
H 2.193 2.046 2.166
H 0.994 0.395 1.398
H -0.742 0.694 1.250
H 1.329 0.980 -0.977
H -0.361 1.472 -1.107
H -0.136 -3.350 -2.651
H 0.353 -3.800 -0.954
H -1.262 -0.912 -0.674
H -3.146 -0.918 -0.616
H -1.956 -2.432 1.414

Product (Å), 21 kJ/mol from the start
O 2.722 1.773 1.081
C 1.628 2.061 1.914
O 0.468 2.400 1.221
C -0.174 1.316 0.566
C 0.348 1.069 -0.845
C -0.569 0.148 -1.603
C -0.240 -1.045 -2.037
C 0.100 -2.223 -2.486
S -1.796 -4.062 0.376
C -2.230 -2.716 1.161
O -2.000 -1.465 0.784
H 2.949 2.577 0.611
H 1.839 2.915 2.559
H 1.476 1.161 2.510
H -0.081 0.409 1.171
H -1.231 1.581 0.524
H 1.356 0.661 -0.812
H 0.388 2.031 -1.360
H 0.531 -2.330 -3.472
H -0.054 -3.111 -1.887
H -1.575 0.507 -1.804
H -2.765 -2.730 2.105
H -1.518 -1.467 -0.063

Changing bonds at start, saddle and product (Å; atoms numbered as listed): C8–S9 1.82, 2.24, 3.90; C10–H21 1.09, 1.43, 4.43; C6–H21 3.05, 1.27, 1.09